Easiest reactions found, calculated (gas phase, no zero-point energy; products apart; from a machine-learned potential, ±0.03 eV)

Start: C/C=C/C(O)(CS)C(C)=O

| product | barrier (eV) | reaction energy (eV) | kind |
|---|---|---|---|
| C/C=C/C(O)=C(/C)O.C=S | 1.84 | +1.64 |  |
| C/C=C/C(=O)C(C)=O.CS | 3.94 | +0.56 | loss of methanethiol |
| C/C=C/C(O)C(C)=O.C=S | 4.53 | +1.24 |  |